Calculated barriers for different R in [R]C=NC with N,N-dimethylvinylamine (addition) (gas phase, electronic energies; relative to separate molecules; lowest routes found; machine-learned potential, ±0.03 eV)

R = methoxy: C/N=C/OC.C=CN(C)C → C=NC(CCN(C)C)OC

barrier, eV
C/N=C/c1cccs1.C=CN(C)C → C=NC(CCN(C)C)c1cccs1: 1.52
C/N=C/OC.C=CN(C)C → C=NC(CCN(C)C)OC: 1.78
C/N=C/C(F)(F)F.C=CN(C)C → C=NC(CCN(C)C)C(F)(F)F: 1.21
C/N=C/CO.C=CN(C)C → C=NC(CO)CCN(C)C: 1.38
C=CN(C)C.C=NC → C=NCCCN(C)C: 1.46
C/N=C/[SiH3].C=CN(C)C → C=NC([SiH3])CCN(C)C: 1.39